Calculated relative energies of isomers, kcal/mol (gas phase, no zero-point energy; best shapes found)

| isomer | energy |
|---|---|
| CCOC(C)[SiH2]F | 0.0 |
| CCOC(C)(F)[SiH3] | 43.7 ± 0.5 |
| CC[OH+]C(C)(F)[SiH2-] | 110.3 ± 0.5 |

---

| isomer | energy |
|---|---|
| NS(=O)(=O)COc1ccccc1 | 0.0 |
| O=S1(=O)COC2(C=CC=CC2)N1 | 22.2 ± 0.9 |
| N=S(=O)(O)COc1ccccc1 | 23.8 ± 0.8 |
| N=S1(=O)COC2(C=CC=CC2)O1 | 46.5 ± 0.9 |

---

| isomer | energy |
|---|---|
| CNC1=C[C@H](N)[C@@H](C)C1=S | 0.0 |
| CNC1=CCC(C)=C1SN | 12.2 ± 0.7 |
| CNC1=CC=CC1(C)SN | 13.6 ± 0.7 |
| CNC1=CC=C(C)C1SN | 14.6 ± 0.7 |
| CNC1=C(SN)C(C)C=C1 | 14.9 ± 0.7 |
| CNC1=CC(C)C=C1SN | 15.0 ± 0.7 |

---

| isomer | energy |
|---|---|
| C=N/C(C)=C(\C=S)OCC | 0.0 |
| CCOC1=CSN2CC12C | 2.0 ± 0.7 |
| CCOC1=C(C)CN=[S+][CH-]1 | 6.3 ± 0.7 |
| CCO[C@H](C=S)[C@]1(C)C=N1 | 24.4 ± 0.7 |

---

| isomer | energy |
|---|---|
| C=C1CNCC=C1O | 0.0 |
| C=CC(=O)C1CNC1 | 17.0 ± 0.6 |
| C=C/C(O)=C\CN=C | 19.4 ± 0.6 |
| CC1=C(O)C2CN1C2 | 39.4 ± 0.6 |
| C=C=C(O)C1CNC1 | 42.5 ± 0.6 |

---

| isomer | energy |
|---|---|
| Brc1cocn1 | 0.0 |
| O=C1C=C(Br)N1 | 22.7 ± 0.4 |
| O=CC1N=C1Br | 39.8 ± 0.4 |
| BrC1=N[C]OC1 | 53.0 ± 0.4 |
| BrC1=N[C@H]2O[C@@H]12 | 64.8 ± 0.4 |
| Br[C@]12N=C[C@H]1O2 | 69.5 ± 0.4 |